Calculated barriers (gas phase, electronic energies; relative to separate molecules; closed-shell steps only)

From CC(=O)O.O=C(O)CS
  CC(O)(O)OC(=O)CS   barrier 12.1 ± 0.6 kcal/mol
  CC(=O)OC(O)(O)CS   barrier 12.3 ± 0.6 kcal/mol
  CC(O)(O)SCC(=O)O   barrier 28.2 ± 0.6 kcal/mol

From CC(=O)O.SCc1ccco1
  CC(=O)OC1(CS)CC=CO1   barrier 34.8 ± 0.8 kcal/mol
  CC(=O)OC1CC=C(CS)O1   barrier 37.6 ± 0.8 kcal/mol
  CC(=O)OC1C=C(CS)OC1   barrier 38.5 ± 0.8 kcal/mol

From C=CCCS.N
  CC(N)CCS   barrier 56.1 ± 0.4 kcal/mol
  NCCCCS   barrier 58.1 ± 0.4 kcal/mol

From C#CCCS.Nc1ccccc1
  NC1=C[C@@H]2C=C[C@H]1C=C2CCS   barrier 40.7 ± 0.9 kcal/mol
  C=C(CCS)C1C=CC=CC1=N   barrier 41.0 ± 0.8 kcal/mol
  N[C@]12C=C[C@H](C=C1)C(CCS)=C2   barrier 41.7 ± 0.9 kcal/mol
  NC1(C=C=CCS)C=CC=CC1   barrier 57.6 ± 0.8 kcal/mol
  C#CC[C@@H](S)[C@@H]1C=CCC=C1N   barrier 74.6 ± 0.8 kcal/mol